Calculated reaction energies (gas phase, no zero-point energy; relative to separate molecules; products apart, ions in contact; closed-shell steps only; from a machine-learned potential)

{
 "reactant": "CC(C)=C(Cl)[C@@]1(O)O[C@@H]1O",
 "reactions_kcal_mol": [
  {
   "product": "CC(C)=C(Cl)C(=O)C(O)O",
   "reaction_energy": -17.6,
   "error": 0.7
  },
  {
   "product": "CC(C)=C(Cl)C(O)(O)C=O",
   "reaction_energy": -12.2,
   "error": 0.7
  }
 ]
}

{
 "reactant": "CP(C)C.C[SiH2]Cl",
 "reactions_kcal_mol": [
  {
   "product": "C=P(C)(C)[SiH](C)Cl.[H][H]",
   "reaction_energy": 37.4,
   "error": 0.5
  },
  {
   "product": "C[SiH2]CP(C)C.Cl",
   "reaction_energy": 24.0,
   "error": 0.5
  },
  {
   "product": "C[SiH](Cl)CP(C)C.[H][H]",
   "reaction_energy": 1.9,
   "error": 0.5
  },
  {
   "product": "C.C[SiH](Cl)P(C)C",
   "reaction_energy": -11.6,
   "error": 0.5
  }
 ]
}

{
 "reactant": "CN.Cl[SiH2]C1CC1",
 "reactions_kcal_mol": [
  {
   "product": "C[NH2+][SiH2]C1CC1.[Cl-]",
   "reaction_energy": 4.5,
   "error": 0.5,
   "type": "substitution at silicon"
  },
  {
   "product": "CC[CH-][SiH](Cl)[NH2+]C",
   "reaction_energy": -0.2,
   "error": 0.5
  },
  {
   "product": "C.N[SiH](Cl)C1CC1",
   "reaction_energy": -38.8,
   "error": 0.5
  }
 ]
}

{
 "reactant": "Cl[SiH2]c1ccncc1.c1ccoc1",
 "reactions_kcal_mol": [
  {
   "product": "Cl[Si@@H](c1ccncc1)[C@H]1C=CCO1",
   "reaction_energy": -9.5,
   "error": 0.9,
   "type": "addition"
  },
  {
   "product": "Cl[SiH2]C12C=CN(C=C1)[C@@H]1C=CO[C@@H]12",
   "reaction_energy": 28.2,
   "error": 0.9,
   "type": "[4+2] cycloaddition"
  },
  {
   "product": "Cl[SiH2]c1ccncc1C1C=CCO1",
   "reaction_energy": -5.3,
   "error": 0.9,
   "type": "addition"
  },
  {
   "product": "Cl[Si@@H](c1ccncc1)[C@@H]1CC=CO1",
   "reaction_energy": -12.3,
   "error": 0.9,
   "type": "addition"
  },
  {
   "product": "C=C/C=C\\O[SiH](Cl)c1ccncc1",
   "reaction_energy": -33.6,
   "error": 0.9
  }
 ]
}

{
 "reactant": "Cl[SiH2]c1ccco1.c1ccoc1",
 "reactions_kcal_mol": [
  {
   "product": "Cl[SiH2][C@@]12OC=C[C@@H]1[C@H]1C=C[C@@H]2O1",
   "reaction_energy": 6.1,
   "error": 0.8,
   "type": "[4+2] cycloaddition"
  },
  {
   "product": "Cl[Si@@H](c1ccco1)[C@@H]1C=COC1",
   "reaction_energy": -13.8,
   "error": 0.8,
   "type": "addition"
  },
  {
   "product": "Cl[SiH2]C1(c2ccco2)C=CCO1",
   "reaction_energy": -2.2,
   "error": 0.8,
   "type": "addition"
  },
  {
   "product": "Cl[SiH2]C1(c2ccoc2)C=CCO1",
   "reaction_energy": -0.9,
   "error": 0.8,
   "type": "addition"
  }
 ]
}

{
 "reactant": "C/C(C#N)=C/S.NOC1(O)CN1",
 "reactions_kcal_mol": [
  {
   "product": "C[C@@H](C#N)[C@H](S)O[C@]1(ON)CN1",
   "reaction_energy": -10.2,
   "error": 0.8,
   "type": "addition"
  },
  {
   "product": "CC(=C=N)[C@@H](S)O[C@]1(ON)CN1",
   "reaction_energy": 15.8,
   "error": 0.8,
   "type": "addition"
  }
 ]
}

{
 "reactant": "CC[C@@H]1CNC[C@H]1F",
 "reactions_kcal_mol": [
  {
   "product": "CCC1=CCNC1.F",
   "reaction_energy": 12.8,
   "error": 0.6,
   "type": "loss of hydrogen fluoride"
  },
  {
   "product": "CCC1C=CNC1.F",
   "reaction_energy": 10.5,
   "error": 0.6,
   "type": "loss of hydrogen fluoride"
  },
  {
   "product": "CCC1C[NH2+]C[C-]1F",
   "reaction_energy": 73.2,
   "error": 0.6,
   "type": "hydrogen shift"
  },
  {
   "product": "C/C=C/CNCCF",
   "reaction_energy": 19.9,
   "error": 0.6
  },
  {
   "product": "C=NCC(F)CCC",
   "reaction_energy": 11.7,
   "error": 0.6
  }
 ]
}

{
 "reactant": "C[C@@H]1C[C@H]2OCN12",
 "reactions_kcal_mol": [
  {
   "product": "C=NC(C)CC=O",
   "reaction_energy": -29.2,
   "error": 0.5
  },
  {
   "product": "C=O.CC1CC=N1",
   "reaction_energy": 4.3,
   "error": 0.5,
   "type": "retro-[2+2] cycloaddition"
  }
 ]
}

{
 "reactant": "C=C(CCC)C(C)(F)Br",
 "reactions_kcal_mol": [
  {
   "product": "CCC/C(CBr)=C(/C)F",
   "reaction_energy": -1.2,
   "error": 0.6,
   "type": "[1,3] shift of a group"
  },
  {
   "product": "Br.C=C(F)C(=C)CCC",
   "reaction_energy": 18.8,
   "error": 0.7,
   "type": "loss of hydrogen bromide"
  },
  {
   "product": "C=C.C=C(C)C(C)(F)Br",
   "reaction_energy": 25.1,
   "error": 0.6,
   "type": "loss of ethylene"
  },
  {
   "product": "C=C(Br)C(=C)CCC.F",
   "reaction_energy": 14.5,
   "error": 0.6,
   "type": "loss of hydrogen fluoride"
  },
  {
   "product": "CC(F)(Br)C1(C)CCC1",
   "reaction_energy": 0.5,
   "error": 0.6
  }
 ]
}

{
 "reactant": "CC1(C)OC[C@@H]2O[C@@]21O",
 "reactions_kcal_mol": [
  {
   "product": "CC1(C)OCC(O)C1=O",
   "reaction_energy": -18.2,
   "error": 0.4
  },
  {
   "product": "C=COC(C)(C)C(=O)O",
   "reaction_energy": -18.8,
   "error": 0.4
  },
  {
   "product": "CC1(C)OCC1(O)C=O",
   "reaction_energy": -0.4,
   "error": 0.4
  },
  {
   "product": "C[C@]12C[C@@]1(O)[C@@H](O)CO2",
   "reaction_energy": 5.7,
   "error": 0.4
  },
  {
   "product": "C=C(C)[C@@]1(O)O[C@H]1CO",
   "reaction_energy": 11.9,
   "error": 0.4
  },
  {
   "product": "CC1(C)OCC(=O)C1=O.[H][H]",
   "reaction_energy": 13.2,
   "error": 0.4,
   "type": "loss of hydrogen"
  },
  {
   "product": "CC1(C)OCCOC1=O",
   "reaction_energy": -23.8,
   "error": 0.4
  }
 ]
}

{
 "reactant": "C[S+]([BH2-]/C=C/C=O)CCC=O",
 "reactions_kcal_mol": [
  {
   "product": "O=CCC[S+]1[BH2-]C(/C=C\\O)C1",
   "reaction_energy": 9.7,
   "error": 0.8
  }
 ]
}

{
 "reactant": "C#C[SiH2]Cl.C#[N+][O-]",
 "reactions_kcal_mol": [
  {
   "product": "Cl[SiH2]c1ccno1",
   "reaction_energy": -73.3,
   "error": 0.5,
   "type": "[3+2] cycloaddition"
  },
  {
   "product": "Cl[SiH2]c1cnoc1",
   "reaction_energy": -75.1,
   "error": 0.5,
   "type": "[3+2] cycloaddition"
  },
  {
   "product": "C#C[SiH2]O/N=C\\Cl",
   "reaction_energy": -22.9,
   "error": 0.5
  },
  {
   "product": "C#C[SiH](Cl)/C=N\\O",
   "reaction_energy": -39.6,
   "error": 0.5,
   "type": "addition"
  }
 ]
}